Easiest reactions found, calculated (gas phase, electronic energies; reactants and products apart; closed-shell steps only; ±0.6 kcal/mol)

Start: C=C([CH+]c1ccc(Cl)cc1)CO
1. C=C(C=[OH+])/C=C1/C=CC(Cl)=CC1; Ea = 40 kcal/mol, ΔE = 24 kcal/mol  ([1,5] hydrogen shift)

Start: C/C=C(/C)CC.NC1(CO)CO1
1. CCC(C)(CC)NC1(CO)CO1; Ea = 63 kcal/mol, ΔE = -14 kcal/mol  (addition)

Start: C=N[C@@](O)(CC)[C@H](C)O
1. C=CO.CC/C(O)=N/C; Ea = 58 kcal/mol, ΔE = 18 kcal/mol
2. CCC1=NCOC1C.O; Ea = 59 kcal/mol, ΔE = 0 kcal/mol  (loss of water)
3. C/N=C(\O)C(C)O.C=C; Ea = 61 kcal/mol, ΔE = 20 kcal/mol  (loss of ethylene)
4. C=CC(O)(CC)N=C.O; Ea = 75 kcal/mol, ΔE = 20 kcal/mol  (loss of water)
5. C=N.CCC(=O)C(C)O; Ea = 78 kcal/mol, ΔE = 13 kcal/mol
6. C=NC(=O)C(C)O.CC; Ea = 87 kcal/mol, ΔE = 11 kcal/mol  (loss of ethane)